Calculated reactions, lowest barriers found (gas phase, electronic energies; closed-shell steps only; machine-learned potential, ±0.6 kcal/mol)

{
 "reactant": "C[Si](C)(C)[C@@H]1CC[C@@H]1S",
 "reactions_kcal_mol": [
  {
   "product": "C[Si](C)(C)CCCC=S",
   "barrier": 62.1,
   "reaction_energy": -4.9
  },
  {
   "product": "CCC(C=S)[Si](C)(C)C",
   "barrier": 65.7,
   "reaction_energy": -8.8
  }
 ]
}